Easiest reactions found, calculated (electronic energies, gas phase; reactants and products apart; closed-shell steps only; from a machine-learned potential)

# CC(Cl)(C=N)N=C=O
- CC1=NC(=O)NC1Cl: barrier 0.54 ± 0.03 eV, ΔE -0.68 ± 0.02 eV
- C/C(C=N)=N\C(=O)Cl: barrier 1.72 ± 0.03 eV, ΔE 0.25 ± 0.02 eV  ([1,3] shift of a group)
- CC1(Cl)C=NC(O)=N1: barrier 2.07 ± 0.03 eV, ΔE -0.02 ± 0.02 eV
- C=C(C=N)N=C=O.Cl: barrier 2.25 ± 0.02 eV, ΔE 0.53 ± 0.02 eV  (loss of hydrogen chloride)
- C#N.C/C(Cl)=N/C=O: barrier 2.70 ± 0.02 eV, ΔE 0.94 ± 0.02 eV  (loss of hydrogen cyanide)
- C=C(Cl)C=N.N#CO: barrier 2.93 ± 0.02 eV, ΔE 1.82 ± 0.02 eV
- C/C(Cl)=C/NOC#N: barrier 3.01 ± 0.02 eV, ΔE 2.85 ± 0.02 eV  ([3,3] sigmatropic shift)

---

# CC#C[C@@H]1CN[C@@]1(O)CN
- CC=C=CCNC(=O)CN: barrier 1.64 ± 0.03 eV, ΔE -1.03 ± 0.03 eV
- C=CC#CC.N=C(O)CN: barrier 2.53 ± 0.09 eV, ΔE 0.17 ± 0.03 eV  (retro-[2+2] cycloaddition)
- C=N.CC#C/C=C(\O)CN: barrier 3.06 ± 0.03 eV, ΔE 0.69 ± 0.03 eV  (retro-[2+2] cycloaddition)
- CC#CCCNC(=O)CN: barrier 3.42 ± 0.03 eV, ΔE -1.18 ± 0.03 eV

---

# CCP(C)CCN
- C=CP(C)CC.N: barrier 2.81 ± 0.02 eV, ΔE 0.60 ± 0.02 eV  (loss of ammonia)
- C=PCCN.CC: barrier 4.18 ± 0.02 eV, ΔE 1.24 ± 0.02 eV  (loss of ethane)
- C.C/C=P/CCN: barrier 4.28 ± 0.02 eV, ΔE 1.06 ± 0.02 eV  (loss of methane)

---

# CC(C)C(O)COO
- C=O.CC(C)C=O.O: barrier 1.58 ± 0.02 eV, ΔE -1.53 ± 0.01 eV

---

# COc1onnc1N.OCCC(=S)Cl
- CO[C@@]1(S[C@@H](Cl)CCO)ON=NC1=N: barrier 1.35 ± 0.04 eV, ΔE -0.24 ± 0.04 eV  (addition)
- CO[C@@]1([C@H](O)CC(=S)Cl)ONN=C1N: barrier 3.04 ± 0.04 eV, ΔE -0.40 ± 0.04 eV  (addition)

---

# CC(=O)OC=C=S
- C#CSOC(C)=O: barrier 2.18 ± 0.02 eV, ΔE 0.88 ± 0.02 eV  ([3,3] sigmatropic shift)
- CC(=O)OC#CS: barrier 2.77 ± 0.02 eV, ΔE 0.82 ± 0.02 eV
- C=C([O-])OCC#[S+]: barrier 2.83 ± 0.09 eV, ΔE 2.23 ± 0.09 eV  ([1,4] hydrogen shift)
- C=C=O.O=CC=S: barrier 2.87 ± 0.03 eV, ΔE 0.98 ± 0.02 eV  (loss of ketene)
- C=C=O.OC=C=S: barrier 3.12 ± 0.02 eV, ΔE 1.65 ± 0.02 eV  (loss of ketene)
- C=C(O)OC=C=S: barrier 3.30 ± 0.02 eV, ΔE 1.16 ± 0.02 eV  ([1,3] hydrogen shift)

---

# CC(C)=CCF.SC#CCS
- CC(C)(CCF)C(=C=S)CS: barrier 0.74 ± 0.03 eV, ΔE -1.58 ± 0.03 eV  (addition)
- CC(C)C(CF)C(=C=S)CS: barrier 0.90 ± 0.03 eV, ΔE -1.66 ± 0.03 eV  (addition)
- CC(C)(CCF)SC#CCS: barrier 1.76 ± 0.03 eV, ΔE -1.10 ± 0.03 eV  (addition)
- CC1(C)C(CF)C1(S)[C-]1C[SH+]1: barrier 2.18 ± 0.09 eV, ΔE 0.91 ± 0.03 eV

---

# C=C/C(=C1\CBN1S)C(C)O
- C=C/C(=C1\C[BH2-][N+]1=S)C(C)O: barrier 2.66 ± 0.03 eV, ΔE 1.44 ± 0.04 eV  ([1,3] hydrogen shift)
- C.C=C/C(C=O)=C1\CBN1S: barrier 3.72 ± 0.04 eV, ΔE 0.37 ± 0.03 eV  (loss of methane)

---

# CCC(C)([SiH3])CSNC
- CCC1(C)CS[SiH2]1.CN: barrier 2.83 ± 0.09 eV, ΔE -0.66 ± 0.03 eV  (loss of methylamine)

---

# C#CC(=S)CO.NC(O)C(F)=S
- N[C@@H](O)[C@]1(F)SC=C=C(CO)S1: barrier 0.62 ± 0.04 eV, ΔE -0.78 ± 0.04 eV  ([4+2] cycloaddition)

---

# O=C1CCC(F)(CF)C1
- F.O=C1C=C(CF)CC1: barrier 2.41 ± 0.03 eV, ΔE 0.45 ± 0.03 eV  (loss of hydrogen fluoride)
- F.O=C1CC=C(CF)C1: barrier 2.66 ± 0.03 eV, ΔE 0.64 ± 0.03 eV  (loss of hydrogen fluoride)
- F.O=C1CC/C(=C/F)C1: barrier 2.72 ± 0.03 eV, ΔE 0.71 ± 0.03 eV  (loss of hydrogen fluoride)
- OC1=CC(F)(CF)CC1: barrier 3.26 ± 0.03 eV, ΔE 0.41 ± 0.03 eV  ([1,3] hydrogen shift)
- OC1=CCC(F)(CF)C1: barrier 3.32 ± 0.03 eV, ΔE 0.51 ± 0.03 eV  ([1,3] hydrogen shift)
- O=C1C[C@@H](CF)[C@@H](F)C1: barrier 3.68 ± 0.03 eV, ΔE 0.08 ± 0.03 eV
- O=C1CCCC(F)(F)C1: barrier 3.89 ± 0.03 eV, ΔE -0.53 ± 0.03 eV

---

# C=C(C)C(S)S.C[Si](N)(O)C=O
- C=C(C[C@@H](O)[Si@](C)(N)O)C(S)S: barrier 1.18 ± 0.04 eV, ΔE -0.72 ± 0.04 eV  (addition)
- CC(C)(C(=O)[Si](C)(N)O)C(S)S: barrier 1.80 ± 0.04 eV, ΔE -1.32 ± 0.04 eV  (addition)
- C[C@@H](CN[Si@@](C)(O)C=O)C(S)S: barrier 2.52 ± 0.04 eV, ΔE -0.66 ± 0.04 eV  (addition)
- C[C@@](CC=O)(C(S)S)[Si@@](C)(N)O: barrier 2.87 ± 0.04 eV, ΔE -1.35 ± 0.04 eV